Isomers, calculated energies in kcal/mol (gas phase, electronic energies; best shapes found; ±0.8 kcal/mol)

isomer,energy
C/N=C(/SC)C1CC(=O)CN1,0.0
C=N/C(=C\NCC(C)=O)SC,11.2
C/N=C(/SC)C1CC(O)=CN1,12.8
C=C(NCC=O)/C(=N\C)SC,15.8